Isomers by computed energy, kcal/mol (gas phase, electronic energies; best shapes found; machine-learned potential)

C/C(Cl)=C(/F)N=C=O < FC1=C(Cl)COC=N1 ≈ C=C(Cl)/C(F)=N\C=O < F[C@@]12C[C@]1(Cl)OC=N2 < O=CN1CC(Cl)=C1F < O/C=N\C1(F)C=C1Cl
0, 14 ± 1, 14 ± 1, 27 ± 1, 33 ± 1, 50 ± 1

C#CCC1=NNCN=[S+][CH-]1 < C#CC/C(=C/SN=C)N=N < C#C/C=C(/C=[S+]/N=C)N[NH-]
0, 2 ± 1, 41 ± 2

C=C1N/C1=C(/N)CC < C=C=C([NH-])C(=[NH2+])CC < C=C=[NH+]/[C-]=C(/N)CC
0, 6 ± 2, 35 ± 1

CC/C(F)=N/SC(=O)S < CC/C(F)=N/OC(=S)S < C/C=C(\F)NOC(=S)S
0, 40 ± 1, 53 ± 1

C=CC1=C(N)C(=O)[SiH2]O1 < C/C=C1/O[SiH2]C(=O)C1=N < C=Cc1o[siH]c(O)c1N < C/C=C1\O[SiH]=C([O-])C1=[NH2+] < NC12CC=C1O[SiH2]C2=O < C=CC(=O)/C(N)=C1/O[SiH2]1 < C=CC1O[SiH]=C([O-])C1=[NH2+] < N[C@@]12C(=O)[SiH2]C[C@@H]1C2=O
0, 8 ± 1, 23 ± 1, 28 ± 2, 29 ± 1, 37 ± 1, 37 ± 2, 45 ± 1

N=C1N=CC=CC1(O)F < ONc1ncccc1F < O/N=c1/[nH]cccc1F < O/N=C1/N=CCC=C1F < F[C@@H]1C=CC=N[C@]12NO2
0, 19 ± 1, 31 ± 1, 40 ± 1, 56 ± 1

C=C(N=C=S)/C(=N/C)C1CC1 < C#C/C(=C/CC)N(C)SC#N < C=C=C(C1CC1)N(C)SC#N
0, 28 ± 1, 32 ± 1

NCC#C/C(F)=C\S < NCC=C=C(F)C=S < NCC(F)=C=C=CS < FC(=C=C1CN1)CS
0, 1 ± 1, 9 ± 1, 24 ± 1

CNc1cccc(Cl)c1P < CNC1=CC(Cl)=C[C@@H]2P[C@H]12 < CNC1=C=C(Cl)C=CC1P
0, 20 ± 1, 63 ± 1

C[C@@]1(C=O)N[C@@H](S)C1=S < C[C@@]1(C=O)[NH2+][C@@H]([S-])C1=S < C[C@@]1(C=O)N2[C@@H](S)[C@@]21S < CC1(C=[OH+])NC(S)=C1[S-]
0, 15 ± 1, 26 ± 1, 35 ± 2